Calculated start, saddle point and product (gas phase, electronic energies; from a machine-learned potential, ±0.6 kcal/mol)

C=C(CC)CC(C)Cl → C=C(/C=C/C)CC.Cl (loss of hydrogen chloride)

Start (Å)
C -1.63 -0.90 0.84
C -0.34 -0.62 0.66
C 0.73 -1.52 1.20
C 1.39 -2.37 0.11
C 0.16 0.59 -0.09
C -0.87 1.51 -0.71
C -0.25 2.82 -1.17
Cl -1.64 0.71 -2.13
H -1.92 -1.77 1.42
H -2.43 -0.31 0.42
H 0.30 -2.17 1.96
H 1.50 -0.91 1.70
H 1.87 -1.75 -0.64
H 0.65 -2.98 -0.38
H 2.15 -3.02 0.54
H 0.74 1.19 0.62
H 0.86 0.28 -0.86
H -1.68 1.70 -0.01
H 0.17 3.34 -0.32
H -1.00 3.46 -1.64
H 0.54 2.63 -1.90

Saddle point (Å), 53.9 kcal/mol above the start
C -1.60 -0.84 1.15
C -0.33 -0.58 0.83
C 0.80 -1.48 1.26
C 1.42 -2.22 0.07
C 0.09 0.56 -0.02
C -0.79 1.54 -0.52
C -0.31 2.84 -1.03
Cl -1.07 0.36 -2.78
H -1.84 -1.70 1.75
H -2.42 -0.22 0.83
H 0.43 -2.20 1.99
H 1.57 -0.88 1.76
H 1.82 -1.53 -0.67
H 0.68 -2.84 -0.42
H 2.24 -2.86 0.41
H 1.13 0.86 0.04
H -0.08 0.22 -1.20
H -1.85 1.38 -0.45
H -0.30 3.52 -0.17
H -0.97 3.24 -1.79
H 0.70 2.77 -1.41

Product (Å), 13.3 kcal/mol from the start
C -1.61 -0.90 1.13
C -0.34 -0.57 0.88
C 0.79 -1.51 1.23
C 1.39 -2.17 -0.01
C 0.07 0.67 0.21
C -0.71 1.71 -0.12
C -0.22 2.94 -0.82
Cl -0.77 -0.28 -3.15
H -1.86 -1.82 1.63
H -2.44 -0.26 0.84
H 0.42 -2.28 1.91
H 1.57 -0.96 1.76
H 1.74 -1.43 -0.73
H 0.64 -2.78 -0.52
H 2.23 -2.81 0.25
H 1.13 0.75 -0.03
H -0.64 0.15 -1.95
H -1.77 1.68 0.12
H -0.42 3.83 -0.23
H -0.73 3.07 -1.77
H 0.85 2.88 -1.01

Bond lengths, start to saddle to product (Å; atoms in order): C5–H17 1.09, 1.24, 2.33; C6–Cl8 1.80, 2.57, 3.63; Cl8–H17 2.83, 1.87, 1.29


C/C=C(\C)SN → CCC(C)=S=N ([1,4] hydrogen shift)

Start (Å)
C 0.85 -0.66 2.16
C 0.77 0.33 1.03
C -0.08 0.30 0.00
C -1.10 -0.77 -0.29
S -0.12 1.73 -1.03
N -0.14 1.02 -2.59
H 0.14 -1.47 2.05
H 0.66 -0.16 3.11
H 1.85 -1.08 2.22
H 1.47 1.16 1.08
H -1.08 -1.00 -1.35
H -2.10 -0.41 -0.04
H -0.90 -1.68 0.27
H -0.93 1.36 -3.12
H 0.71 1.22 -3.09

Saddle point (Å), 75.5 kcal/mol above the start
C 1.22 -0.83 1.24
C 0.78 0.40 0.49
C -0.56 0.64 0.12
C -1.65 -0.38 0.09
S -0.55 1.98 -1.03
N 0.15 0.77 -2.00
H 0.80 -1.74 0.80
H 0.91 -0.80 2.29
H 2.30 -0.92 1.22
H 1.34 1.32 0.69
H -2.28 -0.24 -0.78
H -2.26 -0.27 0.99
H -1.26 -1.40 0.09
H 0.06 1.01 -2.99
H 1.01 0.35 -0.81

Product (Å), 15.7 kcal/mol from the start
C 0.71 -0.08 1.93
C 1.13 0.32 0.52
C 0.02 0.16 -0.48
C -0.57 -1.18 -0.77
S -0.55 1.51 -1.17
N -1.77 1.16 -2.10
H 0.37 -1.11 1.97
H -0.11 0.56 2.28
H 1.54 0.03 2.62
H 1.48 1.35 0.51
H -0.99 -1.20 -1.78
H -1.39 -1.42 -0.08
H 0.19 -1.95 -0.67
H -2.02 2.03 -2.56
H 1.97 -0.31 0.20

Bond lengths, start to saddle to product (Å; atoms in order): N6–H15 1.01, 1.52, 4.63; C2–H15 4.22, 1.33, 1.09


CSC(=C=O)C(C)C → C=[S+]/C(=C/[O-])C(C)C ([1,4] hydrogen shift)

Start (Å)
C -0.46 -2.46 -1.13
S -1.31 -1.78 0.32
C -0.95 -0.06 0.20
C -1.88 0.60 -0.48
O -2.71 1.15 -1.07
C 0.22 0.62 0.87
C 0.19 2.12 0.64
C 1.54 0.02 0.42
H -0.63 -3.54 -1.10
H 0.60 -2.26 -1.09
H -0.89 -2.06 -2.04
H 0.11 0.43 1.95
H 1.01 2.61 1.16
H 0.28 2.35 -0.43
H -0.74 2.57 1.00
H 2.37 0.48 0.96
H 1.69 0.19 -0.65
H 1.57 -1.05 0.61

Saddle point (Å), 48.5 kcal/mol above the start
C -1.03 -2.40 -1.39
S -0.60 -2.12 0.24
C -0.35 -0.45 -0.03
C -1.05 -0.01 -1.18
O -1.02 0.93 -1.94
C 0.31 0.43 0.99
C -0.18 1.87 0.91
C 1.83 0.36 0.81
H -1.72 -3.21 -1.59
H -0.28 -2.21 -2.14
H -1.74 -1.04 -1.47
H 0.07 0.04 1.98
H 0.30 2.46 1.69
H 0.07 2.31 -0.06
H -1.26 1.93 1.03
H 2.33 0.97 1.57
H 2.12 0.75 -0.17
H 2.20 -0.66 0.90

Product (Å), 28.9 kcal/mol from the start
C -1.28 -2.89 -1.01
S -0.79 -1.93 0.22
C -0.30 -0.41 -0.21
C -0.54 0.13 -1.53
O -0.12 1.21 -1.92
C 0.37 0.39 0.88
C -0.37 1.69 1.17
C 1.84 0.66 0.55
H -1.71 -3.83 -0.69
H -1.23 -2.63 -2.05
H -1.17 -0.48 -2.19
H 0.34 -0.22 1.79
H 0.09 2.21 2.02
H -0.33 2.35 0.31
H -1.42 1.50 1.41
H 2.32 1.21 1.36
H 1.91 1.24 -0.37
H 2.39 -0.28 0.40

Bond lengths, start to saddle to product (Å; atoms in order): C1–H11 1.09, 1.53, 2.69; C4–H11 3.24, 1.28, 1.10